S=C=NCc1cccs1 with 9 partners: lowest calculated barriers found (electronic energies, gas phase; relative to separate molecules; machine-learned potential)

| partner | products | barrier (kcal/mol) | reaction energy (kcal/mol) |
|---|---|---|---|
| formonitrile oxide | c1csc(C/N=c2\oncs2)c1 | 15.2 ± 0.8 | -34.3 ± 0.9 |
| acetic acid | CC(=O)O[C@@H]1C=CS[C@H]1CN=C=S | 40.9 ± 0.9 | 2.6 ± 0.9 |
| 1,3-butadiene | C=C[C@@H]1C[C@@]2(CN=C=S)C=C[C@@H]1S2 | 30.5 ± 0.9 | -8.8 ± 0.9 |
| nitrone | CN([O-])CN(C#[S+])Cc1cccs1 | 29.9 ± 2.2 | 22.8 ± 2.3 |
| hydrogen chloride | S/C(Cl)=N/Cc1cccs1 | 26.7 ± 0.7 | 1.0 ± 0.7 |
| 2-methoxybutadiene | COC1=CC[C@@H]2C=CS[C@]2(CN=C=S)C1 | 33.1 ± 1.1 | -23.9 ± 1.1 |
| phenol | O=C1C=CC=C[C@@H]1[C@@H]1C=CS[C@H]1CN=C=S | 40.9 ± 1.1 | 11.3 ± 1.1 |
| ozone | S=C=NCC1=C[C@@H]2OOO[C@@H]2S1 | 7.8 ± 0.8 | -38.1 ± 0.9 |
| methylamine | C[NH2+]/C([S-])=N/Cc1cccs1 | 10.3 ± 0.8 | -0.3 ± 0.8 |